Easiest reactions found, calculated (gas phase, no zero-point energy; products apart; from a machine-learned potential, ±0.7 kcal/mol)

Start: C=C(C)[C@H](C)[C@@](F)(Br)NC

| product | barrier (kcal/mol) | reaction energy (kcal/mol) |
|---|---|---|
| Br.C=C(C)C(C)/C(F)=N\C | 18 | 15 |
| C=C(C)C(C)/C(Br)=N/C.F | 42 | 8 |
| C/N=C(/F)Br.CC=C(C)C | 55 | 21 |